Easiest computed reactions found for C=C(C)C(C)=C=O, by partner (gas phase, no zero-point energy; relative to separate molecules; from a machine-learned potential, ±0.6 kcal/mol)

- formonitrile oxide → CC(=C=O)C1(C)C=NOC1 (barrier 18 kcal/mol, reaction energy -39 kcal/mol)
- 2-methoxybutadiene → C=CC1(OC)CC(=O)C(C)=C(C)C1 (barrier 25 kcal/mol, reaction energy -45 kcal/mol)
- pyrrole → CC(=C=O)[C@@]1(C)C[C@H]2C=C[C@@H]1N2 (barrier 33 kcal/mol, reaction energy 1 kcal/mol)
- hydroxyborane → C/C(C=O)=C(\C)CBO (barrier 16 kcal/mol, reaction energy -35 kcal/mol)
- vinyl alcohol → C=C(C)/C(C)=C(/O)CC=O (barrier 15 kcal/mol, reaction energy -24 kcal/mol)
- pyridine → CC(=C=O)[C@@]1(C)C[C@@H]2C=C[C@H]1N=C2 (barrier 35 kcal/mol, reaction energy 2 kcal/mol)
- methanethiol → CC(C)=C(C)C(=O)CS (barrier 53 kcal/mol, reaction energy -24 kcal/mol)
- cyclopentadiene → CC1=C(C)C(=O)[C@@H]2CC=C[C@@H]2C1 (barrier 21 kcal/mol, reaction energy -47 kcal/mol)
- hydrogen cyanide → CC1=C(C)C(=O)N=CC1 (barrier 25 kcal/mol, reaction energy -37 kcal/mol)